Computed reactions, easiest found (electronic energies, gas phase)

From C[C@@H](C(S)=C=O)[C@H](C)N
  C[C@H]1[C@@H](S)C(=O)N[C@H]1C   ΔE -34.9 ± 0.6 kcal/mol; barrier 45.1 ± 0.6 kcal/mol
  C[C@@H](C(=S)C=O)[C@H](C)N   ΔE -1.9 ± 0.6 kcal/mol; barrier 59.0 ± 2.1 kcal/mol
  C[C@H]1C(S)=C(O)C[C@@H]1N   ΔE -14.8 ± 0.6 kcal/mol; barrier 73.0 ± 0.6 kcal/mol